Partners for CC#N: lowest calculated barriers found (electronic energies, gas phase; relative to the pair in contact; products in contact; machine-learned potential, ±0.5 kcal/mol)

methoxide: CO.[CH2-]C#N, barrier 0 kcal/mol, ΔE -4 kcal/mol
hydroperoxide ion: OO.[CH2-]C#N, barrier 2 kcal/mol, ΔE -4 kcal/mol
nitrite: O=NO.[CH2-]C#N, barrier 32 kcal/mol, ΔE 23 kcal/mol
azide ion: [CH2-]C#N.[N-]=[N+]=N, barrier 34 kcal/mol, ΔE 28 kcal/mol
chloride: CCl.[C-]#N, barrier 48 kcal/mol, ΔE 39 kcal/mol
bromide: CBr.[C-]#N, barrier 51 kcal/mol, ΔE 45 kcal/mol